Calculated relative energies of isomers, kJ/mol (gas phase, no zero-point energy; best shapes found; machine-learned potential)

isomer,energy
C/C(Br)=C\PC/N=C/F,0
C/C(Br)=N\CP/C=C/F,15 ± 3
C[C@@]1(Br)[C@H]2PCN1[C@H]2F,52 ± 3

---

isomer,energy
C=C1COC(=O)C1=C,0
O=C1OCC2=C1CC2,86 ± 1
O=C=C1CCC1C=O,129 ± 1
O=C=C1CC/C1=C/O,156 ± 1
OC1=C2CCC2=CO1,156 ± 1
O=C=C1CCC12CO2,212 ± 1
OC1=C2CC=C2CO1,221 ± 1

---

isomer,energy
OC1=NCCCC1CCl,0
OC1=C(CCl)CCCN1,40 ± 3
C=CC/C(CCl)=C(\N)O,102 ± 3
[O-]C1=C(CCl)CCC[NH2+]1,117 ± 3

---

isomer,energy
C=CC1(CC)CCC=C1SC,0
CC[C@@]12CC=C[C@]1(SC)[C@@H]2C,16 ± 3
C=C/C=C(SC)\C(=C/C)CC,47 ± 3
C=C/C(CC)=C(\C=C/C)SC,59 ± 3

---

isomer,energy
O=S(=O)(O)CCO,0
O=S1(O)(O)CCO1,192 ± 2
O=S(O)(O)=CCO,193 ± 2

---

isomer,energy
O=S(=O)(O)Cc1cccs1,0
O=S(=O)(O)/C=C1\C=CCS1,68 ± 3
O=S(=O)([O-])CC1=[S+]C=CC1,141 ± 3
O=S(=O)([O-])CC1=CCC=[S+]1,175 ± 3
C=C=CC(=S)CS(=O)(=O)O,193 ± 3
O=S(O)(O)=Cc1cccs1,203 ± 3

---

isomer,energy
C#C/C(=C\NC=O)C(=C)C,0
C#C[C@](O)(C(=C)C)[C@H]1C=N1,234 ± 3
C=C=C(OC1C=N1)C(=C)C,234 ± 3
C#C[C@@]1(C(=C)C)O[C@H]2N[C@H]21,246 ± 3
C#C[C-](/[O+]=C\C=N)C(=C)C,283 ± 9

---

isomer,energy
CC(=O)CS(=O)(=O)O,0
C/C(O)=C/S(=O)(=O)O,21 ± 2
C=C(O)CS(=O)(=O)O,48 ± 2
C/C(O)=C\S(=O)(=O)O,52 ± 2
CC(=O)C=S(=O)(O)O,183 ± 2

---

isomer,energy
O=C(O)/C=C\CF,0
OC(O)=C/C=C/F,92 ± 2
OC(O)=C=CCF,186 ± 2

---

isomer,energy
CC(=O)[C@@H]1[C@H](Cl)CN[C@H]1S,0
C/C(O)=C\C(Cl)CNC=S,23 ± 3
CC(=O)[C@@H]1[C@H](Cl)C[NH2+][C@H]1[S-],54 ± 3
C=C(O)[C@@H]1[C@H](Cl)CN[C@H]1S,55 ± 3
C/C(O)=C/C(Cl)C/N=C\S,68 ± 3